Calculated reactions, lowest barriers found (gas phase, no zero-point energy; products apart)

# FC1CSCC=N1

| product | barrier (kJ/mol) | reaction energy (kJ/mol) | kind |
|---|---|---|---|
| C=C/N=C/F.C=S | 218 ± 2 | 177 ± 2 | retro-[4+2] cycloaddition |
| C=C/N=C\F.C=S | 224 ± 2 | 173 ± 2 | retro-[4+2] cycloaddition |
| FCC1N=CCS1 | 259 ± 2 | 1 ± 2 |  |
| C1=CSCC=N1.F | 264 ± 2 | 43 ± 2 | loss of hydrogen fluoride |
| C=CNC(F)C=S | 288 ± 2 | 89 ± 2 |  |
| C=C(F)/N=C\CS | 328 ± 9 | 78 ± 2 |  |
| C=C/N=C(/F)CS | 329 ± 9 | 56 ± 2 |  |

# C/C([O-])=N/N=N\OO

| product | barrier (kJ/mol) | reaction energy (kJ/mol) | kind |
|---|---|---|---|
| CC(=O)/N=N/NO[O-] | 152 ± 3 | 125 ± 2 | [1,3] hydrogen shift |

# C[C@@H]1CCC[C@@](C)(O)OC1=O

| product | barrier (kJ/mol) | reaction energy (kJ/mol) | kind |
|---|---|---|---|
| CC(=O)CCCC(C)C(=O)O | 114 ± 2 | -14 ± 2 |  |
| C=C(O)CCCC(C)C(=O)O | 181 ± 2 | 41 ± 2 |  |
| C/C(O)=C/CCC(C)C(=O)O | 210 ± 2 | 21 ± 2 |  |
| CC(=C=O)CCCC(C)(O)O | 305 ± 2 | 117 ± 2 |  |
| C=CCC(C)(O)O/C(O)=C/C | 331 ± 2 | 173 ± 2 |  |

# C=C(C)CC(C)/C=C/O

| product | barrier (kJ/mol) | reaction energy (kJ/mol) | kind |
|---|---|---|---|
| C=C(C)CC(O)/C=C\C | 192 ± 2 | 6 ± 2 | [3,3] sigmatropic shift |
| C=C1C[C@@H](C)C[C@H](O)C1 | 210 ± 2 | -85 ± 2 |  |
| C=C(C)CC(C)CC=O | 258 ± 2 | -38 ± 2 | [1,3] hydrogen shift |